Computed activation energies (gas phase, electronic energies)

reaction, barrier (kcal/mol)
C=C([SiH3])[C@H]1N2C[C@@]12C >> C=C([SiH3])/C=N/C(=C)C  34 ± 1
C=C([SiH3])[C@H]1N2C[C@@]12C >> C=N/C(C)=C\C(=C)[SiH3]  35 ± 2
C=C([SiH3])[C@H]1N2C[C@@]12C >> C/C([SiH3])=C\C1(C)C=N1  38 ± 1
C=C([SiH3])[C@H]1N2C[C@@]12C >> CC1=CN1/C=C(\C)[SiH3]  62 ± 1
C=C([SiH3])[C@H]1N2C[C@@]12C >> CC1=NC=C([SiH3])CC1  62 ± 2
C=C([SiH3])[C@H]1N2C[C@@]12C >> C=C([SiH3])C1NCC1=C  67 ± 1
C=C([SiH3])[C@H]1N2C[C@@]12C >> C[C@@]12[C@H]3[C@H]([SiH3])C[C@@H]1N32  102 ± 1
C#C/C=C(\P)C(C)=N >> C=C=CC(=P)C(C)=N  36 ± 1
C#C/C=C(\P)C(C)=N >> C#C[C@H]1P[C@H]1C(C)=N  51 ± 2
C#C/C=C(\P)C(C)=N >> C#C[C@H]1P[C@@H]1C(C)=N  52 ± 2
N/N=C1\C(=S)CCC1N >> N=NC1=C(S)CCC1N  15 ± 1
N/N=C1\C(=S)CCC1N >> N/N=C1/C(=[NH2+])CCC1[S-]  61 ± 1
N/N=C1\C(=S)CCC1N >> N=[NH+]C1=C([S-])CCC1N  66 ± 1